Isomers, calculated energies in kcal/mol (gas phase, electronic energies; best shapes found; machine-learned potential, ±0.5 kcal/mol)

isomer,energy
CC1=C2O[C@H](F)O[C@@H]2C=CS1,0
C[C@H]1SC=C=C2O[C@@H](F)O[C@@H]21,35
C#C[C@@H](OC=O)[C@H](F)C(C)=S,36
C#C[C@H]1O[C@@H](F)O/C1=C(/C)S,38
C#C[C@H]1O[C@@H](F)O[C@@H]1C(C)=S,38
C/C1=C/OC(F)OC=C=CS1,47

isomer,energy
CC(=O)CF,0
O=CCCF,5
OC/C=C/F,17
OC/C=C\F,17
C=COCF,17
FC1COC1,26
FCC1CO1,28
[CH2-]/[O+]=C\CF,71

isomer,energy
CCOC1=CCC(=O)C1=O,0
CCOC1=C(O)C(=O)C=C1,8
CCOC1=CC=C(O)C1=O,10
CCOC(=C=O)/C=C\C=O,31

isomer,energy
CC(=O)CC#N,0
N#CCCC=O,4
N#C/C=C/CO,16
N#C/C=C\CO,16
N#CCC1CO1,28
N#CC1COC1,29
C=CCOC#N,34
C=C=NCC=O,38
N=C=CC1CO1,53
N=C1C[C@H]2O[C@@H]12,53
C=[O+][CH-]CC#N,73